Loss of hydrogen chloride, calculated barrier (gas phase, electronic energies; closed-shell steps only; machine-learned potential, ±0.5 kcal/mol)

(barrier; kcal/mol)
C=CC(=S)SC(N)Cl>>C=CC(=S)SC=N.Cl  24.6
CC(C)OC(Cl)=C=CS>>CC(C)OC#CC=S.Cl  29.6
C[C@@H]1[C@H](O)C[C@H]1Cl>>CC1=CCC1O.Cl  60.2
C/C(Cl)=C/NO>>C=C=CNO.Cl  72.8